Computed reactions, easiest found (gas phase, electronic energies; ±0.7 kcal/mol)

# C[C@H]1C[C@@H]2CC1=NO2

| product | reaction energy (kcal/mol) | barrier (kcal/mol) |
|---|---|---|
| C[C@H]1C[C@@H]2C[C@@]21N=O | -8 | 26 |